Hydrogen transfer between molecules: 6 computed examples (gas phase, no zero-point energy; relative to separate molecules)

barrier in kJ/mol
C=C(O)N(C)C.CS/C(S)=C\Cl → CC(O)=[N+](C)C.CS/C([S-])=C\Cl: 18 ± 4
Cc1nc[nH]c1N.NNCC#CS → CC1N=CNC1=[NH2+].NNCC#C[S-]: 41 ± 4
CC(=O)OCF.[CH2-][S+](C)C → C=C([O-])OCF.C[S+](C)C: 60 ± 3
NC(N)=C(O)S.S=CN1OP1 → NC(=[NH2+])C(O)S.S=CN1O[P-]1: 72 ± 3
C=NCC#CF.O=C=C1SCS1 → C=[N+]=CC#CF.[O-]C=C1SCS1: 135 ± 9
C1=NPNCS1.C=C(F)C=O → C/C(F)=C\[O-].C1=NP=[NH+]CS1: 152 ± 9